Computed barriers and reaction energies (gas phase, no zero-point energy; products apart; from a machine-learned potential)

C1OSC2C[CH2:3]C2=C1[O:2][Cl:1] → C1OSC2C[CH:3]=C2C1=[O:2].[ClH:1] (loss of hydrogen chloride): broken Cl1-O2, C3-H4; formed Cl1-H4; ΔE -1.45 ± 0.03 eV, Ea = 0.75 ± 0.09 eV

C1OSC2CC[C:3]2=C1[O:2][Cl:1] → C1OS[C@H]2CC[C@:3]2([Cl:1])C1=[O:2] ([1,3] shift of a group): broken Cl1-O2; formed Cl1-C3; ΔE -2.02 ± 0.03 eV, Ea = 0.80 ± 0.09 eV

C[C@@H]1S[C@H](O)[C@:1]1([NH2:2])[OH:3] → C[C@@H]1S[C@H](O)[C:1]1=[O:3].[NH3:2] (loss of ammonia): broken C1-N2, O3-H4; formed N2-H4; ΔE 0.42 ± 0.02 eV, Ea = 1.64 ± 0.02 eV

C[C@H]1[C@@](N)(O)[C@@H:2]([OH:3])[S:1]1 → C[C@@H]([C@@](N)(O)[CH:2]=[O:3])[SH:1] (rearrangement): broken S1-C2, O3-H4; formed S1-H4; ΔE -0.04 ± 0.02 eV, Ea = 1.87 ± 0.03 eV

C[C@@H]1S[C@H](O)[C@:1]1([NH2:2])[OH:3] → C[C@@H]1S[C@H](O)[C:1]1=[NH:2].[OH2:3] (loss of water): broken C1-O3, N2-H4; formed O3-H4; ΔE 0.61 ± 0.02 eV, Ea = 2.60 ± 0.03 eV

C[C@@H:1]1[S:2][C@H:3](O)[C@:4]1(N)O → C/[CH:1]=[C:4](/N)O.O[CH:3]=[S:2] (retro-[2+2] cycloaddition): broken C1-S2, C3-C4; ΔE 0.71 ± 0.02 eV, Ea = 2.64 ± 0.09 eV

C[C@@H:1]1S[C@H](O)[C@:2]1(N)[OH:3] → C[CH2:1]SC(O)[C:2](N)=[O:3] (rearrangement): broken C1-C2, O3-H4; formed C1-H4; ΔE -0.79 ± 0.02 eV, Ea = 2.74 ± 0.03 eV

C=C(CO)[C:1](Cl)([OH:2])[Br:3] → C=C(CO)[C:1](Cl)=[O:2].[BrH:3] (loss of hydrogen bromide): broken C1-Br3, O2-H4; formed Br3-H4; ΔE -0.13 ± 0.03 eV, Ea = 1.17 ± 0.02 eV

C=C(CO)[C:1](Br)([OH:2])[Cl:3] → C=C(CO)[C:1](Br)=[O:2].[ClH:3] (loss of hydrogen chloride): broken C1-Cl3, O2-H4; formed Cl3-H4; ΔE -0.18 ± 0.02 eV, Ea = 1.37 ± 0.02 eV

OCC(=[CH2:1])[C:2](O)(Br)[Cl:3] → OC/C([CH2:1][Cl:3])=[C:2](\O)Br ([1,3] shift of a group): broken C2-Cl3; formed C1-Cl3; ΔE -0.15 ± 0.02 eV, Ea = 1.87 ± 0.02 eV

OC[C:2](=[CH2:1])[C:3](O)(Br)[Cl:4] → OC[C@:2]1([Cl:4])[CH2:1][C@@:3]1(O)Br (rearrangement): broken C3-Cl4; formed C1-C3, C2-Cl4; ΔE 0.29 ± 0.02 eV, Ea = 2.27 ± 0.03 eV

OC(Cl)(Br)[C:2](=[CH2:1])[CH2:3][OH:4] → O[C@@](Cl)(Br)[C@@H:2]([CH3:1])[CH:3]=[O:4] (rearrangement): broken C3-H5, O4-H6; formed C1-H6, C2-H5; ΔE -0.58 ± 0.02 eV, Ea = 3.06 ± 0.02 eV

OC(Cl)(Br)[C:2](C[OH:3])=[CH2:1] → O[C@@](Cl)(Br)[C@:2]1([CH3:1])C[O:3]1 (rearrangement): broken O3-H4; formed C1-H4, C2-O3; ΔE 0.30 ± 0.02 eV, Ea = 3.10 ± 0.03 eV